Lowest calculated barriers found (gas phase, electronic energies; reactants and products apart; closed-shell steps only)

C[C@H](O)CB[C@H](O)NN[SiH3]
* BCC(C)O.O/C=N/N[SiH3], barrier 40 ± 1 kcal/mol, ΔE = 16 ± 1 kcal/mol
* C.O=CC[BH-]1C(O)[NH+]1N[SiH3], barrier 88 ± 1 kcal/mol, ΔE = -1 ± 1 kcal/mol  (loss of methane)
C=CC(N)(O)SN(C)CC
* C=CC(=O)SN(C)CC.N, barrier 42 ± 1 kcal/mol, ΔE = 0 ± 1 kcal/mol  (loss of ammonia)
* CCN(C)S[C@]1(O)N[C@H]1C, barrier 77 ± 1 kcal/mol, ΔE = 12 ± 1 kcal/mol
C[C@H]1CCP(N)O[C@@H]1C
* C[C@@H](O)[C@@H](C)CCP=N, barrier 62 ± 1 kcal/mol, ΔE = 41 ± 1 kcal/mol
* C=CC(C)CCP(N)O, barrier 71 ± 1 kcal/mol, ΔE = 15 ± 1 kcal/mol
* C/C=C(\C)CCP(N)O, barrier 74 ± 1 kcal/mol, ΔE = 12 ± 1 kcal/mol
* CC[C@H](C)[C@@H](C)OP=N, barrier 83 ± 1 kcal/mol, ΔE = 16 ± 1 kcal/mol
C/N=C(\N)CCl
* CN1CC1=N.Cl, barrier 52 ± 1 kcal/mol, ΔE = 47 ± 1 kcal/mol  (loss of hydrogen chloride)
* CN/C(N)=C/Cl, barrier 58 ± 1 kcal/mol, ΔE = 8 ± 1 kcal/mol  ([1,3] hydrogen shift)
* C=NC(=N)CCl.[H][H], barrier 65 ± 1 kcal/mol, ΔE = 40 ± 1 kcal/mol  (loss of hydrogen)
* C=NC(=C)N.Cl, barrier 71 ± 1 kcal/mol, ΔE = 25 ± 1 kcal/mol  (loss of hydrogen chloride)
* CN=C=CCl.N, barrier 80 ± 1 kcal/mol, ΔE = 40 ± 1 kcal/mol  (loss of ammonia)
* C=N/C(N)=C/Cl.[H][H], barrier 88 ± 1 kcal/mol, ΔE = 42 ± 1 kcal/mol  (loss of hydrogen)
O=C1C2CN12.O=C1COC1Cl
* Cl[C@H]1OC[C@]12OC1=NC[C@H]1O2, barrier 15 ± 1 kcal/mol, ΔE = -15 ± 1 kcal/mol
C=C=CPC.NCC(F)F
* C=CC(NCC(F)F)PC, barrier 61 ± 1 kcal/mol, ΔE = -24 ± 1 kcal/mol  (addition)
N#CC#CCCO
* C=C=CC#N.C=O, barrier 50 ± 1 kcal/mol, ΔE = 21 ± 1 kcal/mol  (loss of formaldehyde)
* C=CC#CC#N.O, barrier 63 ± 1 kcal/mol, ΔE = 11 ± 1 kcal/mol  (loss of water)
* C=C=C(C#N)CO, barrier 70 ± 1 kcal/mol, ΔE = 2 ± 1 kcal/mol  ([1,3] shift of a group)
* N#C/C=C1\CCO1, barrier 75 ± 1 kcal/mol, ΔE = -10 ± 1 kcal/mol
* C=O.CC#CC#N, barrier 94 ± 1 kcal/mol, ΔE = 18 ± 1 kcal/mol  (loss of formaldehyde)
* N#CC#CCC=O.[H][H], barrier 95 ± 1 kcal/mol, ΔE = 28 ± 1 kcal/mol  (loss of hydrogen)
* N=C=C=C1CC1O, barrier 105 ± 1 kcal/mol, ΔE = 45 ± 1 kcal/mol
C=C1[C@H](N)[C@@]1(C)N
* C/C(N)=C(\C)C=N, barrier 26 ± 2 kcal/mol, ΔE = -38 ± 1 kcal/mol
* C=C1[C-](N)C1(C)[NH3+], barrier 62 ± 1 kcal/mol, ΔE = 54 ± 1 kcal/mol  ([1,3] hydrogen shift)
* C=C/C(N)=C(/C)N, barrier 68 ± 1 kcal/mol, ΔE = -27 ± 1 kcal/mol